[R]C#C with furan ([4+2] cycloaddition): calculated barriers against R (gas phase, electronic energies; relative to separate molecules; lowest routes found; ±1.9 kJ/mol)

R = methyl: C#CC.c1ccoc1 → CC1=C[C@H]2C=C[C@@H]1O2

barrier, reaction energy (kJ/mol)
fluoro: 98, -109
chloro: 106, -82
acetoxy: 106, -98
hydroxy: 114, -90
methyl: 123, -49